Calculated reactions, lowest barriers found (gas phase, no zero-point energy; reactants and products apart; closed-shell steps only; from a machine-learned potential)

Reactant: FC1=CNC=C1.N=C1N=NC1=S
Product: N=C1N=N[C@H]1S[C@]1(F)C=CN=C1
Barrier: 34.8 ± 0.8 kcal/mol
Reaction energy: -1.1 ± 0.8 kcal/mol

Reactant: FC1=CNC=C1.N=C1N=NC1=S
Product: FC1=CN[C@H]2[C@@H]1NC1=NN2C1=S
Barrier: 48.2 ± 0.8 kcal/mol
Reaction energy: 44.4 ± 0.9 kcal/mol

---

Reactant: CCC1=C([C]N)C1C
Product: CCC(=C=C=N)CC
Barrier: 37.1 ± 0.6 kcal/mol
Reaction energy: -41.9 ± 0.6 kcal/mol

Reactant: CCC1=C([C]N)C1C
Product: CC[C@H]1C(=C=N)[C@@H]1C
Barrier: 44.4 ± 0.6 kcal/mol
Reaction energy: -37.2 ± 0.6 kcal/mol

Reactant: CCC1=C([C]N)C1C
Product: C=CC(C#CN)CC
Barrier: 69.2 ± 2.1 kcal/mol
Reaction energy: -37.0 ± 0.6 kcal/mol

---

Reactant: O=C(CO)[C@H](O)[C@@H]1CO1
Product: CC(=O)C(O)C(=O)CO
Barrier: 59.3 ± 2.1 kcal/mol
Reaction energy: -29.9 ± 0.4 kcal/mol

Reactant: O=C(CO)[C@H](O)[C@@H]1CO1
Product: [CH2-]/[O+]=C\C(O)C(=O)CO
Barrier: 61.2 ± 0.4 kcal/mol
Reaction energy: 47.6 ± 0.4 kcal/mol

Reactant: O=C(CO)[C@H](O)[C@@H]1CO1
Product: O=CCC(O)C(=O)CO
Barrier: 63.4 ± 2.0 kcal/mol
Reaction energy: -23.8 ± 0.4 kcal/mol

Reactant: O=C(CO)[C@H](O)[C@@H]1CO1
Product: C=O.OCC1CO1.[C-]#[O+]
Barrier: 76.7 ± 0.5 kcal/mol
Reaction energy: 26.8 ± 0.4 kcal/mol

Reactant: O=C(CO)[C@H](O)[C@@H]1CO1
Product: C1CO1.O=CC(=O)CO
Barrier: 93.9 ± 0.4 kcal/mol
Reaction energy: 23.7 ± 0.4 kcal/mol

---

Reactant: C[Si]1(CCS)CCC1=S
Product: C[Si]1(CCC=S)CCS1
Barrier: 45.0 ± 0.7 kcal/mol
Reaction energy: -21.3 ± 0.7 kcal/mol

Reactant: C[Si]1(CCS)CCC1=S
Product: CC[Si]1(C)CCSC1=S
Barrier: 59.3 ± 0.6 kcal/mol
Reaction energy: -28.4 ± 0.6 kcal/mol

Reactant: C[Si]1(CCS)CCC1=S
Product: CCS[Si]1(C)CCC1=S
Barrier: 71.1 ± 0.6 kcal/mol
Reaction energy: -16.7 ± 0.6 kcal/mol

---

Reactant: C=C(Br)/C=C\Br.CC[SiH](C)F
Product: CC[Si@](C)(F)[C@H](Br)/C=C(\C)Br
Barrier: 32.7 ± 0.8 kcal/mol
Reaction energy: -38.4 ± 0.8 kcal/mol

Reactant: C=C(Br)/C=C\Br.CC[SiH](C)F
Product: CC[Si@](C)(F)[C@@H](Br)/C=C(\C)Br
Barrier: 32.8 ± 0.8 kcal/mol
Reaction energy: -37.8 ± 0.8 kcal/mol

Reactant: C=C(Br)/C=C\Br.CC[SiH](C)F
Product: CC[Si](C)(F)C/C(Br)=C\CBr
Barrier: 34.7 ± 0.8 kcal/mol
Reaction energy: -38.4 ± 0.8 kcal/mol

Reactant: C=C(Br)/C=C\Br.CC[SiH](C)F
Product: C[C@H](C/C(Br)=C\CBr)[Si@H](C)F
Barrier: 50.1 ± 2.1 kcal/mol
Reaction energy: -26.4 ± 0.8 kcal/mol

Reactant: C=C(Br)/C=C\Br.CC[SiH](C)F
Product: Br.C=C(/C=C\Br)[Si](C)(F)CC
Barrier: 55.1 ± 0.8 kcal/mol
Reaction energy: -14.4 ± 0.8 kcal/mol

Reactant: C=C(Br)/C=C\Br.CC[SiH](C)F
Product: CC[Si@](C)(F)C[C@]1(Br)C[C@@H]1Br
Barrier: 58.7 ± 2.1 kcal/mol
Reaction energy: -27.5 ± 0.8 kcal/mol

---

Reactant: CCC(Cl)=C=C(C)N
Product: CCC#CC(C)=N.Cl
Barrier: 19.9 ± 0.6 kcal/mol
Reaction energy: 12.5 ± 0.6 kcal/mol

Reactant: CCC(Cl)=C=C(C)N
Product: C=C(N)C#CCC.Cl
Barrier: 26.4 ± 0.6 kcal/mol
Reaction energy: 16.6 ± 0.6 kcal/mol

Reactant: CCC(Cl)=C=C(C)N
Product: C=C.CC(N)C#CCl
Barrier: 68.1 ± 0.6 kcal/mol
Reaction energy: 41.0 ± 0.6 kcal/mol

Reactant: CCC(Cl)=C=C(C)N
Product: C=C([NH3+])/[C-]=C(\Cl)CC
Barrier: 76.1 ± 0.6 kcal/mol
Reaction energy: 52.2 ± 0.6 kcal/mol

Reactant: CCC(Cl)=C=C(C)N
Product: C=C([NH3+])/[C-]=C(/Cl)CC
Barrier: 76.3 ± 0.6 kcal/mol
Reaction energy: 56.0 ± 0.6 kcal/mol

Reactant: CCC(Cl)=C=C(C)N
Product: C=C(N)C#CCl.CC
Barrier: 94.9 ± 0.6 kcal/mol
Reaction energy: 32.3 ± 0.6 kcal/mol

---

Reactant: C[C@H](O)N(N)[C@H](C)O
Product: CC(O)NN.CC=O
Barrier: 46.7 ± 0.6 kcal/mol
Reaction energy: 13.4 ± 0.6 kcal/mol

Reactant: C[C@H](O)N(N)[C@H](C)O
Product: C.CC(O)N(N)C=O
Barrier: 85.8 ± 0.6 kcal/mol
Reaction energy: -3.6 ± 0.6 kcal/mol

---

Reactant: C=C(C)C(C)(CS)CCSN
Product: CC1(CCSN)CSC1(C)C
Barrier: 51.3 ± 2.1 kcal/mol
Reaction energy: -5.2 ± 0.8 kcal/mol

Reactant: C=C(C)C(C)(CS)CCSN
Product: C[C@H]1CNSCC[C@@]1(C)CS
Barrier: 64.5 ± 0.8 kcal/mol
Reaction energy: -7.3 ± 0.8 kcal/mol

Reactant: C=C(C)C(C)(CS)CCSN
Product: C/C(=C\S)CCSN.C=CC
Barrier: 75.2 ± 2.1 kcal/mol
Reaction energy: 21.9 ± 0.8 kcal/mol

Reactant: C=C(C)C(C)(CS)CCSN
Product: C=C(C)C(C)CCSN.C=S
Barrier: 80.0 ± 0.8 kcal/mol
Reaction energy: 27.6 ± 0.8 kcal/mol

Reactant: C=C(C)C(C)(CS)CCSN
Product: C=C(C)C(=C)CCSN.CS
Barrier: 108.5 ± 0.8 kcal/mol
Reaction energy: 20.1 ± 0.8 kcal/mol